Calculated reaction path (gas phase, electronic energies; machine-learned potential, ±0.03 eV)

CSC(=C=C=O)C(C)O → CS[C@]1(C=C=O)O[C@H]1C

Start (Å)
C 1.66 -0.57 -1.72
S -0.14 -0.72 -1.74
C -0.70 0.16 -0.36
C -2.02 0.39 -0.19
C -3.15 0.19 -0.80
O -4.24 0.09 -1.20
C 0.26 0.60 0.72
C 0.56 -0.59 1.63
O -0.27 1.68 1.45
H 1.96 0.46 -1.81
H 1.99 -1.12 -2.60
H 2.09 -1.03 -0.83
H 1.19 0.96 0.26
H 1.25 -0.27 2.41
H -0.37 -0.91 2.10
H 0.98 -1.43 1.09
H -1.23 1.61 1.40

Saddle point (Å), 1.50 eV above the start
C 1.49 -0.72 -1.80
S -0.27 -0.34 -1.86
C -0.62 0.21 -0.29
C -1.95 0.40 0.09
C -3.00 0.04 -0.65
O -3.93 -0.27 -1.26
C 0.41 0.76 0.74
C 0.72 -0.31 1.78
O -0.18 1.86 1.20
H 2.07 0.20 -1.77
H 1.70 -1.25 -2.72
H 1.72 -1.35 -0.95
H 1.32 0.96 0.14
H 1.40 0.13 2.51
H -0.19 -0.60 2.29
H 1.19 -1.20 1.35
H -2.07 1.00 1.00

Product (Å), 0.19 eV from the start
C 1.36 0.20 -2.28
S -0.40 0.24 -1.96
C -0.46 0.36 -0.18
C -1.87 0.23 0.30
C -2.71 -0.65 -0.21
O -3.48 -1.41 -0.63
C 0.68 0.05 0.70
C 0.51 -0.46 2.10
O 0.27 1.41 0.44
H 1.85 1.03 -1.77
H 1.47 0.33 -3.35
H 1.81 -0.75 -1.99
H 1.62 -0.20 0.23
H 1.25 -0.01 2.75
H -0.48 -0.23 2.48
H 0.65 -1.54 2.12
H -2.23 0.88 1.07

Bond lengths, start to saddle to product (Å; atoms in order): O9–H17 0.97, 2.08, 2.63; C3–O9 2.41, 2.27, 1.42; C4–H17 2.15, 1.09, 1.08